Easiest reactions found, calculated (gas phase, no zero-point energy; products apart; closed-shell steps only)

reactant: C#CCC1=C=CONC1
product: C#CCC#CC=O.C=N
barrier: 15.1 ± 0.6 kcal/mol
reaction energy: -25.2 ± 0.7 kcal/mol

reactant: C#CCC1=C=CONC1
product: C#CCC1=C(C=O)C1N
barrier: 36.6 ± 0.7 kcal/mol
reaction energy: -37.9 ± 0.6 kcal/mol

* * *

reactant: O=C1C=C[SiH2]CC1
product: OC1=CC[SiH2]C=C1
barrier: 66.5 ± 0.5 kcal/mol
reaction energy: 9.7 ± 0.5 kcal/mol

reactant: O=C1C=C[SiH2]CC1
product: OC1=C=C[SiH2]CC1
barrier: 70.0 ± 0.5 kcal/mol
reaction energy: 40.9 ± 0.5 kcal/mol

reactant: O=C1C=C[SiH2]CC1
product: OC1=CC=[SiH]CC1
barrier: 78.5 ± 2.1 kcal/mol
reaction energy: 30.2 ± 0.5 kcal/mol

reactant: O=C1C=C[SiH2]CC1
product: O=C1C[C@@H]2[SiH2]C[C@H]12
barrier: 80.4 ± 2.1 kcal/mol
reaction energy: 26.5 ± 0.5 kcal/mol

reactant: O=C1C=C[SiH2]CC1
product: C=C[SiH2]/C=C\C=O
barrier: 87.5 ± 0.5 kcal/mol
reaction energy: 26.1 ± 0.5 kcal/mol